Loss of ammonia, calculated reaction energy (gas phase, no zero-point energy; products apart; closed-shell steps only; ±1.8 kJ/mol)

(reaction energy; kJ/mol)
- CC(N)(O)C(=O)CNCN → C=NCC(=O)C(C)(N)O.N: 66
- NC(CB(O)O)C(=O)O → N.O=C(O)/C=C/B(O)O: 79
- C=CCC(C)N → C=C/C=C/C.N: 44
- CS(=O)(=O)C(N)C[SiH3] → CS(=O)(=O)/C=C/[SiH3].N: 87
- NC(O)C[SiH3] → N.O/C=C/[SiH3]: 64
- CC(N)C(C)(C)C → C=CC(C)(C)C.N: 66
- C=CCC(C)N → C=CCC=C.N: 71
- C=C(C)C(C)N → C=CC(=C)C.N: 53
- CSCC(N)F → CS/C=C/F.N: 112
- CC(N)CF → C=CCF.N: 81